Calculated relative energies of isomers, kcal/mol (electronic energies, gas phase; best shapes found)

C/C(=N\O[SiH3])C(C)C < CC(C)/C(C[SiH3])=N/O < CC(C)/C(C[SiH3])=[NH+]/[O-] < CC(C)C(C[SiH3])N=O
0.0, 19.9 ± 0.6, 28.6 ± 0.6, 40.0 ± 0.6

C/C(=N\O)C(C)(C)C < C/C(=[NH+]\[O-])C(C)(C)C < CC(N=O)C(C)(C)C
0.0, 11.0 ± 0.6, 18.1 ± 0.6

OC1CC=NO1 < O=CC/C=N\O < O=N[C@@H]1C[C@@H]1O
0.0, 8.6 ± 0.4, 39.9 ± 0.4

CC1(O)NC(=O)C/C1=N\O < CC(=O)/C(CC(N)=O)=N/O < CC(=O)C1=NOC(N)(O)C1 < C=C(O)/C(CC(N)=O)=N/O < CC(=O)/C(CC(=N)O)=N/O < C=C1OC(N)(O)C/C1=N\O
0.0, 1.1 ± 0.7, 8.9 ± 0.7, 9.7 ± 0.7, 14.2 ± 0.7, 22.9 ± 0.7

C=C(C=C=O)C(=O)O < O=C=C=CCC(=O)O < O=C=C=C1CC1(O)O < O=C1C#CCC1(O)O < O=C1C#CC(O)(O)C1
0.0, 17.6 ± 0.4, 65.7 ± 0.4, 76.8 ± 0.4, 79.8 ± 0.4

O/N=C(/[SiH3])Cc1ccco1 < O=N[C@@]1([SiH3])C[C@@]12CC=CO2 < O=N[C@@]1([SiH3])C[C@@H]2OC=C[C@H]21
0.0, 39.0 ± 0.7, 72.1 ± 0.7